Substituent effects on [R]CCBr with acetaldehyde enolate (substitution at carbon), computed (electronic energies, gas phase; relative to the pair in contact; products in contact; lowest routes found; from a machine-learned potential, ±0.7 kcal/mol)

R = cyclopropyl: BrCCC1CC1.C=C[O-] → C=COCCC1CC1.[Br-]

| R | barrier relative to R = H (kcal/mol) | reaction energy (kcal/mol) |
|---|---|---|
| ethyl | -1 | -31 |
| H | 0 | -29 |
| chloromethyl | 0 | -26 |
| difluoromethyl | 0 | -25 |
| cyclopropyl | 1 | -26 |
| cyanomethyl | 1 | -28 |
| 2-thienyl | 2 | -26 |
| fluoromethyl | 2 | -30 |
| methoxymethyl | 3 | -29 |
| methylsulfonyl | 4 | -27 |
| isopropenyl | 5 | -30 |
| phenoxy | 6 | -28 |
| 4-aminophenyl | 8 | -23 |
(R = H: 8 kcal/mol)